Calculated reactions, lowest barriers found (gas phase, electronic energies; relative to the pair in contact; products in contact; machine-learned potential, ±0.6 kcal/mol)

Start: C=[N+]([O-])[O-].ClC/C=C/c1ccccc1
1. O=[N+]([O-])CC/C=C/c1ccccc1.[Cl-]; barrier 14 kcal/mol, ΔE -37 kcal/mol

* * *

Start: C=[N+]([O-])[O-].CS
1. C[N+](=O)[O-].C[S-]; barrier 7 kcal/mol, ΔE -3 kcal/mol
2. CC[N+](=O)[O-].[SH-]; barrier 31 kcal/mol, ΔE -16 kcal/mol
3. C=[N+]([O-])OC.[SH-]; barrier 34 kcal/mol, ΔE 18 kcal/mol

* * *

Start: CC(=O)[O-].CC(=O)c1ccc[nH]1
1. C/C([O-])=C1/C=CC=N1.CC(=O)O; barrier 3 kcal/mol, ΔE 3 kcal/mol

* * *

Start: CC(=O)[O-].N#Cc1ccc(-c2ccc[nH]2)cc1
1. CC(=O)O.N#Cc1ccc(-c2c[cH-]cn2)cc1; barrier 3 kcal/mol, ΔE 1 kcal/mol